Computed reactions, easiest found (gas phase, no zero-point energy; reactants and products apart; closed-shell steps only; machine-learned potential)

C=C1N([SiH3])CC1(COC)PF
* COC[C@@]12CN([SiH3])[C@]1(C)P2F, activation energy 218 ± 3 kJ/mol, ΔE +9 ± 3 kJ/mol
* C=C(COC)PF.C=C=N[SiH3], activation energy 284 ± 3 kJ/mol, ΔE +88 ± 3 kJ/mol  (retro-[2+2] cycloaddition)

* * *

N#CC(=O)N1NN1.O=C1NOOC1=O
* N#CC(O)(OC1=NOOC1=O)N1NN1, activation energy 61 ± 4 kJ/mol, ΔE -63 ± 4 kJ/mol  (addition)
* N=C(OC1=NOOC1=O)C(=O)N1NN1, activation energy 71 ± 4 kJ/mol, ΔE -86 ± 4 kJ/mol  (addition)

* * *

C=CC(Br)=C=S.CON=C=S
* C[O+]1N=C([S-])CC1C(Br)=C=S, activation energy 67 ± 3 kJ/mol, ΔE -11 ± 4 kJ/mol  ([3+2] cycloaddition)
* CO/N=C1/SCC=C(Br)C1=S, activation energy 73 ± 3 kJ/mol, ΔE -173 ± 3 kJ/mol  ([4+2] cycloaddition)

* * *

C[C@@]12CPO[C@@H]1C2=O
* CC1(C=O)[CH-][O+]=PC1, activation energy 122 ± 3 kJ/mol, ΔE +35 ± 9 kJ/mol
* CC1=COPC1.[C-]#[O+], activation energy 140 ± 2 kJ/mol, ΔE -105 ± 2 kJ/mol  (retro-[2+1] cycloaddition)
* C[C@@]12C[P-]O[C@@H]1C2=[OH+], activation energy 157 ± 9 kJ/mol, ΔE +136 ± 9 kJ/mol  ([1,5] hydrogen shift)

* * *

CN/C=C(\N)CSN
* CN[C]C(N)CSN, activation energy 261 ± 2 kJ/mol, ΔE +136 ± 2 kJ/mol  ([1,2] hydrogen shift)

* * *

CC[C@@H]1OCCN(C)[C@H]1ON
* C/C=C\C(ON)N(C)CCO, activation energy 320 ± 3 kJ/mol, ΔE +62 ± 3 kJ/mol
* C=CN(C)[C@@H](ON)[C@@H](O)CC, activation energy 352 ± 3 kJ/mol, ΔE +18 ± 3 kJ/mol
* CCC(=O)C(ON)N(C)CC, activation energy 387 ± 9 kJ/mol, ΔE -9 ± 3 kJ/mol